Calculated reaction path (gas phase, no zero-point energy; machine-learned potential, ±3 kJ/mol)

N[Si@@H]1[C@H]2C[C@H]21 → [NH2+]=[Si-]C1CC1

12
reactant, positions in Å
N -0.2 -0.7 2.1
Si -0.2 -0.8 0.4
C 0.9 0.3 -0.5
C 0.2 0.4 -1.8
C -0.7 0.6 -0.6
H -0.1 0.1 2.7
H -0.6 -1.5 2.7
H -0.5 -2.2 0.0
H 1.7 1.0 -0.2
H 0.4 1.3 -2.3
H -0.0 -0.4 -2.4
H -1.0 1.6 -0.3

12
transition state, 171 kJ/mol above the reactant
N -0.4 -0.5 2.1
Si -0.7 -1.0 0.5
C 0.8 0.2 -0.5
C 0.1 0.3 -1.8
C -0.6 0.6 -0.5
H 0.3 0.0 2.5
H -0.8 -1.1 2.9
H 0.5 -1.6 -0.2
H 1.7 0.6 -0.1
H 0.3 1.1 -2.4
H -0.2 -0.6 -2.3
H -1.1 1.6 -0.2

12
product, -28 kJ/mol relative to the reactant
N -1.6 -0.3 2.0
Si -0.9 -1.2 0.7
C 1.4 -0.2 -0.7
C 0.3 0.2 -1.6
C 0.1 0.2 -0.1
H -1.4 0.6 2.2
H -2.2 -0.8 2.7
H 1.7 -1.2 -0.7
H 2.2 0.6 -0.6
H 0.3 1.2 -2.1
H -0.2 -0.6 -2.2
H 0.1 1.2 0.4

Changing bonds at start, saddle and product (Å; atoms numbered as listed): Si2–C3 1.81, 2.14, 2.90; Si2–H8 1.47, 1.52, 2.96; C3–H8 2.89, 1.87, 1.08


CC(=O)NC(C)O[N+](=O)[O-] → C/C=N/C(C)=O.O=[N+]([O-])O

18
reactant, positions in Å
C 1.8 0.7 -1.0
C 0.8 0.7 0.1
O 1.4 0.0 1.3
N 1.7 -1.3 1.2
O 2.2 -1.8 2.2
O 1.4 -1.9 0.2
N -0.4 0.1 -0.3
C -1.6 0.6 0.3
C -2.8 -0.1 -0.1
O -1.6 1.6 1.0
H 1.5 1.4 -1.8
H 2.0 -0.3 -1.5
H 2.8 1.1 -0.7
H 0.7 1.6 0.5
H -0.4 -0.8 -0.8
H -2.8 -1.1 0.3
H -3.7 0.4 0.2
H -2.9 -0.2 -1.2

18
transition state, 102 kJ/mol above the reactant
C 2.0 0.9 -1.0
C 0.7 1.2 -0.3
O 1.4 -0.4 1.3
N 1.1 -1.6 1.1
O 1.3 -2.5 1.9
O 0.6 -1.9 -0.1
N -0.4 0.5 -0.6
C -1.6 0.8 0.1
C -2.5 -0.4 0.2
O -1.8 1.9 0.6
H 2.0 1.6 -1.9
H 2.0 -0.1 -1.4
H 2.8 1.1 -0.4
H 0.6 2.0 0.3
H -0.1 -0.5 -0.7
H -2.0 -1.2 0.7
H -3.4 -0.1 0.8
H -2.8 -0.7 -0.8

18
product, 48 kJ/mol relative to the reactant
C 1.9 1.2 -0.9
C 0.5 1.5 -0.5
O 1.8 -1.3 1.2
N 1.4 -2.3 0.7
O 1.7 -3.4 0.8
O 0.3 -2.1 -0.2
N -0.3 0.5 -0.2
C -1.6 1.0 0.3
C -2.6 -0.1 0.4
O -1.8 2.1 0.5
H 2.1 1.8 -1.8
H 2.1 0.1 -1.1
H 2.6 1.5 -0.2
H 0.2 2.5 -0.3
H 0.1 -1.1 -0.2
H -2.2 -0.9 1.1
H -3.5 0.2 0.8
H -2.7 -0.6 -0.6

Changing bonds at start, saddle and product (Å; atoms numbered as listed): C2–O3 1.47, 2.36, 3.47; N7–H15 1.00, 1.05, 1.69; O6–H15 2.35, 1.63, 1.01


C=CCC(C)(N)CCCl → C=CC.CC(=N)CCCl (loss of propene)

23
reactant, positions in Å
C -3.2 -0.6 -0.3
C -2.0 -0.8 -0.8
C -0.9 0.2 -0.9
C 0.2 -0.0 0.1
C 0.9 -1.4 -0.2
N -0.2 -0.0 1.5
C 1.2 1.2 -0.1
C 2.5 1.0 0.8
Cl 3.4 2.5 0.7
H -3.5 0.4 0.1
H -4.0 -1.4 -0.2
H -1.8 -1.8 -1.2
H -1.3 1.2 -0.7
H -0.5 0.3 -1.9
H 0.2 -2.2 -0.1
H 1.3 -1.4 -1.2
H 1.7 -1.5 0.5
H -0.9 -0.8 1.6
H -0.7 0.8 1.7
H 0.7 2.1 0.2
H 1.5 1.2 -1.1
H 2.2 0.9 1.8
H 3.1 0.2 0.5

23
transition state, 208 kJ/mol above the reactant
C -2.7 -0.6 0.1
C -2.0 -0.7 -1.0
C -1.0 0.2 -1.4
C 0.3 -0.1 0.3
C 1.0 -1.4 -0.2
N -0.4 -0.2 1.4
C 1.1 1.1 0.1
C 2.3 1.2 1.0
Cl 3.2 2.7 0.8
H -3.1 0.4 0.4
H -3.4 -1.4 0.4
H -1.9 -1.7 -1.5
H -1.2 1.2 -1.1
H -0.4 0.1 -2.3
H 0.2 -2.2 -0.1
H 1.4 -1.4 -1.2
H 1.8 -1.7 0.5
H -1.6 -0.6 1.0
H -0.6 0.7 1.7
H 0.5 2.0 0.2
H 1.5 1.2 -1.0
H 2.0 1.2 2.0
H 3.0 0.4 0.8

23
product, 59 kJ/mol relative to the reactant
C -2.9 -0.3 -0.5
C -1.8 -0.4 -1.6
C -1.2 0.6 -2.1
C 0.6 -0.4 1.0
C 1.1 -1.6 0.4
N -0.4 -0.5 1.9
C 1.2 0.9 0.6
C 2.6 1.1 1.3
Cl 3.3 2.6 0.8
H -3.1 0.8 -0.3
H -3.8 -0.7 -0.8
H -1.6 -1.4 -1.8
H -1.4 1.6 -1.9
H -0.4 0.4 -2.9
H 0.6 -2.5 0.8
H 0.9 -1.6 -0.7
H 2.1 -1.8 0.5
H -2.6 -0.8 0.4
H -0.6 0.4 2.2
H 0.6 1.7 0.9
H 1.3 0.9 -0.5
H 2.5 1.1 2.3
H 3.2 0.3 0.9

Changing bonds at start, saddle and product (Å; atoms numbered as listed): C3–C4 1.55, 2.19, 3.72; N6–H18 1.01, 1.32, 2.68; C1–H18 3.02, 1.37, 1.09